Computed activation energies (electronic energies, gas phase; machine-learned potential, ±3 kJ/mol)

product, barrier (kJ/mol)

**C=N[C@@](C)(F)C[C@@H](N)O**
C=NC(C)(F)CC=O.N	174
C=N/C(C)=C\C(N)O.F	193
C[C@]1(F)C[C@H](O)NCN1	220
C[C@]1(F)C[C@@H](N)OCN1	238
C/N=C(/C)F.C=C(N)O	244
C=NC(C)(F)CC=N.O	251
C=NC(C)(F)/C=C/N.O	273
C=NC(C)(C)F.NC=O	326


**OOC(F)(S)OCF**
F.OOC(=S)OCF	125
OCF.OOC(F)=S	174
FCOC(F)=S.OO	185
F.FC1(S)OCOO1	202


**CSC1ONC=C1C**
CSC(C)(C=N)C=O	151
C=S.CC1=CONC1	196